Calculated reactions, lowest barriers found (gas phase, electronic energies; reactants and products apart; from a machine-learned potential, ±0.8 kcal/mol)

Reactions of C=C(C)SNS.O=C[SiH]1CO1
* C=C(C[C@H](O)[Si@H]1CO1)SNS, activation energy 19 kcal/mol, ΔE -21 kcal/mol  (addition)
* C=C(C)SNS[C@H](O)[Si@@H]1CO1, activation energy 20 kcal/mol, ΔE -23 kcal/mol  (addition)
* C[C@]1(SNS)CO[Si@@H](C=O)C1, activation energy 24 kcal/mol, ΔE -63 kcal/mol
* C=C(C)SNS[SiH]1CO1.C=O, activation energy 41 kcal/mol, ΔE -19 kcal/mol

Reactions of CC/C(C)=C/OOCl
* CCC(C)(C=O)OCl, activation energy 5 kcal/mol, ΔE -64 kcal/mol  ([1,3] shift of a group)

Reactions of COC(Cl)C(=N)C=C=NC=N
* C#CNC=N.COC(Cl)C#N, activation energy 51 kcal/mol, ΔE 26 kcal/mol
* C#N.COC(Cl)C(=N)C=C=N, activation energy 62 kcal/mol, ΔE 7 kcal/mol  (loss of hydrogen cyanide)
* COCCl.N#CC=C=NC=N, activation energy 105 kcal/mol, ΔE 12 kcal/mol

Reactions of COCC1=CSC1C
* C/C=C(/C=S)COC, activation energy 25 kcal/mol, ΔE -3 kcal/mol  (ring opening)
* C/C=C(\C=S)COC, activation energy 33 kcal/mol, ΔE -4 kcal/mol  (ring opening)
* C=C1CSC1C.C=O, activation energy 50 kcal/mol, ΔE 10 kcal/mol  (loss of formaldehyde)
* C=CC(C=S)COC, activation energy 80 kcal/mol, ΔE 4 kcal/mol